Calculated reaction energies (gas phase, no zero-point energy; machine-learned potential)

product, reaction energy (kcal/mol)

# BrCC1=NOS1
O=NC(=S)CBr	4 ± 2  (ring opening)
C=C(N=O)SBr	0 ± 1
O=S=C1NC1Br	-4 ± 1
O=N/C(S)=C\Br	2 ± 1